Calculated reaction path (gas phase, electronic energies; ±3 kJ/mol)

CC1=C(C)[C@H](F)[Si@H](C)CC1 → CC1=C(C)C[Si](C)(F)CC1

25
reactant, positions in Å
C -1.294 0.357 2.571
C -0.562 0.133 1.275
C -0.767 0.923 0.203
C -1.802 2.022 0.186
C 0.017 0.837 -1.076
F -0.881 0.475 -2.124
Si 1.437 -0.408 -1.087
C 1.810 -0.963 -2.821
C 0.792 -1.719 0.055
C 0.392 -1.040 1.369
H -0.601 0.246 3.407
H -1.749 1.340 2.641
H -2.073 -0.396 2.706
H -2.669 1.790 0.798
H -2.150 2.175 -0.835
H -1.380 2.966 0.537
H 0.357 1.845 -1.336
H 2.617 0.243 -0.466
H 2.584 -1.729 -2.828
H 0.911 -1.374 -3.279
H 2.150 -0.131 -3.437
H 1.512 -2.514 0.251
H -0.087 -2.179 -0.404
H -0.078 -1.773 2.031
H 1.290 -0.707 1.901

25
transition state, 133 kJ/mol above the reactant
C -1.288 0.423 2.599
C -0.560 0.223 1.310
C -0.738 1.101 0.263
C -1.757 2.214 0.323
C 0.119 0.989 -0.853
F -0.485 -0.450 -2.209
Si 1.091 -0.552 -1.307
C 1.977 -1.055 -2.879
C 0.469 -1.750 -0.006
C 0.369 -0.956 1.303
H -0.620 0.215 3.435
H -1.711 1.416 2.710
H -2.097 -0.309 2.656
H -2.706 1.872 0.731
H -1.946 2.591 -0.679
H -1.411 3.048 0.937
H 0.091 1.835 -1.536
H 2.355 -0.127 -0.524
H 2.909 -1.567 -2.637
H 1.364 -1.678 -3.527
H 2.243 -0.155 -3.438
H 1.159 -2.580 0.151
H -0.505 -2.164 -0.271
H 0.083 -1.598 2.139
H 1.368 -0.565 1.545

25
product, -250 kJ/mol relative to the reactant
C -1.500 0.051 2.451
C -0.528 0.121 1.311
C -0.447 1.124 0.417
C -1.334 2.332 0.382
C 0.601 1.069 -0.676
F -0.825 -0.566 -2.462
Si 0.486 -0.576 -1.541
C 1.924 -0.941 -2.651
C 0.253 -1.798 -0.152
C 0.408 -1.064 1.197
H -0.962 0.014 3.402
H -2.188 0.888 2.488
H -2.087 -0.868 2.389
H -2.090 2.338 1.162
H -1.842 2.397 -0.582
H -0.734 3.239 0.484
H 0.483 1.901 -1.373
H 1.607 1.159 -0.250
H 2.858 -0.937 -2.088
H 1.817 -1.921 -3.118
H 2.005 -0.198 -3.444
H 0.957 -2.631 -0.221
H -0.751 -2.222 -0.218
H 0.218 -1.755 2.020
H 1.446 -0.734 1.311

Bond lengths, start to saddle to product (Å; atoms in order): C5–F6 1.43, 2.07, 2.81; Si7–H18 1.48, 1.55, 2.44; C5–H18 2.74, 2.52, 1.10; F6–Si7 2.69, 1.82, 1.60